Lowest calculated barriers found (electronic energies, gas phase; reactants and products apart; closed-shell steps only)

**C=C1CCO1.S=C1NCS1**

| product | reaction energy (eV) | barrier (eV) |
|---|---|---|
| CC1(SC2=NCS2)CCO1 | -0.58 ± 0.03 | 1.02 ± 0.03 |

---

**CC(N)(Cl)C(O)=S**

| product | reaction energy (eV) | barrier (eV) |
|---|---|---|
| CC(=[NH2+])C(=O)[S-].Cl | +0.87 ± 0.02 | 0.59 ± 0.02 |
| CC(N)(Cl)C(=O)S | -0.11 ± 0.02 | 1.28 ± 0.02 |

---

**CC1=C(S)CC1C=O**

| product | reaction energy (eV) | barrier (eV) |
|---|---|---|
| C=C(S)/C(C)=C\C=O | -0.21 ± 0.02 | 1.23 ± 0.02 |
| C=C=C(S)C/C=C/O | +0.87 ± 0.02 | 2.49 ± 0.02 |
| C[C@]12C(S)=C[C@H]1[C@H]2O | +1.30 ± 0.02 | 2.67 ± 0.02 |
| CC(=C=S)C(C)C=O | -0.10 ± 0.02 | 2.97 ± 0.03 |
| C[C@]12OC[C@H]1C=C2S | +0.94 ± 0.02 | 3.32 ± 0.02 |

---

**C[C@H]1OC(=O)[C@@](C)(Br)O1**

| product | reaction energy (eV) | barrier (eV) |
|---|---|---|
| Br.C=C1OC(C)OC1=O | +0.83 ± 0.03 | 1.73 ± 0.03 |
| C=COC(C)(Br)C(=O)O | +0.78 ± 0.03 | 2.53 ± 0.03 |
| CC(=O)OC(C)(Br)C=O | +0.32 ± 0.03 | 3.25 ± 0.03 |
| C=C(Br)C(=O)OC(C)O | +0.64 ± 0.03 | 3.42 ± 0.03 |

---

**N=C1C[C@H]2O[C@@]12CF**

| product | reaction energy (eV) | barrier (eV) |
|---|---|---|
| C=COC(=C=N)CF | +0.15 ± 0.02 | 1.70 ± 0.02 |
| N=C1CC1(C=O)CF | -0.42 ± 0.03 | 2.09 ± 0.09 |
| N=C1C=CC1(O)CF | -0.64 ± 0.02 | 2.85 ± 0.02 |
| N=C1CC(O)/C1=C\F | -0.68 ± 0.02 | 2.87 ± 0.02 |
| N#CC[C@H]1O[C@@H]1CF | -1.10 ± 0.02 | 3.48 ± 0.03 |
| C[C@H]1O[C@]1(C#N)CF | -1.08 ± 0.02 | 3.49 ± 0.03 |

---

**FCC1CNCOC1**

| product | reaction energy (eV) | barrier (eV) |
|---|---|---|
| C=NCC(CO)CF | +0.44 ± 0.02 | 2.75 ± 0.02 |
| C=C1CNCOC1.F | +0.54 ± 0.02 | 2.78 ± 0.02 |
| FC[C-]1C[NH2+]COC1 | +2.73 ± 0.02 | 3.12 ± 0.02 |
| C=C(CF)CNCO | +0.56 ± 0.02 | 3.69 ± 0.03 |
| C1=CNCOC1.CF | +1.01 ± 0.02 | 4.36 ± 0.09 |
| C=NCOCCCF | +0.80 ± 0.02 | 4.86 ± 0.03 |